Calculated reactions, lowest barriers found (gas phase, no zero-point energy; products apart; closed-shell steps only)

{
 "reactant": "S=C1[C@@H]2N=C(S)O[C@H]1N2",
 "reactions_kcal_mol": [
  {
   "product": "N=CC(=S)/C=N\\C(=O)S",
   "barrier": 17,
   "reaction_energy": -15,
   "error": 1
  },
  {
   "product": "S=C1N[C@@H]2N[C@H](O1)C2=S",
   "barrier": 33,
   "reaction_energy": -7,
   "error": 1,
   "type": "[1,3] hydrogen shift"
  },
  {
   "product": "O=C(S)NC1N=CC1=S",
   "barrier": 46,
   "reaction_energy": -15,
   "error": 1
  }
 ]
}
{
 "reactant": "CC(=O)C(C)C(=S)Cl",
 "reactions_kcal_mol": [
  {
   "product": "CC(=O)C(C)=C=S.Cl",
   "barrier": 44,
   "reaction_energy": 14,
   "error": 1,
   "type": "loss of hydrogen chloride"
  },
  {
   "product": "C/C=C(\\S)Cl.C=C=O",
   "barrier": 53,
   "reaction_energy": 34,
   "error": 1,
   "type": "loss of ketene"
  },
  {
   "product": "CC(=O)/C(C)=C(\\S)Cl",
   "barrier": 56,
   "reaction_energy": 2,
   "error": 1,
   "type": "[1,3] hydrogen shift"
  },
  {
   "product": "CC1=C(Cl)SC1(C)O",
   "barrier": 56,
   "reaction_energy": 11,
   "error": 1
  },
  {
   "product": "C/C(O)=C(\\C)C(=S)Cl",
   "barrier": 58,
   "reaction_energy": -2,
   "error": 1,
   "type": "[1,3] hydrogen shift"
  },
  {
   "product": "C=C1O[C@@](S)(Cl)[C@H]1C",
   "barrier": 65,
   "reaction_energy": 23,
   "error": 1
  },
  {
   "product": "CC1=C(C)C(S)(Cl)O1",
   "barrier": 65,
   "reaction_energy": 26,
   "error": 1
  }
 ]
}
{
 "reactant": "CCOCCl",
 "reactions_kcal_mol": [
  {
   "product": "C=C.OCCl",
   "barrier": 72,
   "reaction_energy": 19,
   "error": 1,
   "type": "loss of ethylene"
  },
  {
   "product": "C=O.CCCl",
   "barrier": 74,
   "reaction_energy": 13,
   "error": 1,
   "type": "loss of formaldehyde"
  },
  {
   "product": "C1COC1.Cl",
   "barrier": 83,
   "reaction_energy": 25,
   "error": 1,
   "type": "loss of hydrogen chloride"
  }
 ]
}
{
 "reactant": "CNC(C)C=C=N",
 "reactions_kcal_mol": [
  {
   "product": "C/C=C\\C#N.CN",
   "barrier": 34,
   "reaction_energy": -9,
   "error": 1,
   "type": "loss of methylamine"
  },
  {
   "product": "C=[NH+]C(C)/C=C/[NH-]",
   "barrier": 43,
   "reaction_energy": 36,
   "error": 1,
   "type": "[1,5] hydrogen shift"
  },
  {
   "product": "C[NH2+]C(C)C#C[NH-]",
   "barrier": 57,
   "reaction_energy": 47,
   "error": 1,
   "type": "[1,3] hydrogen shift"
  },
  {
   "product": "C/C=C/C=N.C=N",
   "barrier": 57,
   "reaction_energy": 7,
   "error": 1
  },
  {
   "product": "CNC(C)CC#N",
   "barrier": 66,
   "reaction_energy": -28,
   "error": 1
  }
 ]
}
{
 "reactant": "[SiH3][C@@]12C[C@@H]1C[SiH2]2",
 "reactions_kcal_mol": [
  {
   "product": "C=CCC(=[SiH2])[SiH3]",
   "barrier": 40,
   "reaction_energy": 20,
   "error": 1
  },
  {
   "product": "[SiH2]=C1CC1C[SiH3]",
   "barrier": 60,
   "reaction_energy": 35,
   "error": 1
  },
  {
   "product": "[SiH2]=C1CCC[SiH2]1",
   "barrier": 65,
   "reaction_energy": -3,
   "error": 2
  },
  {
   "product": "[SiH3]C1=CCC[SiH2]1",
   "barrier": 84,
   "reaction_energy": -23,
   "error": 1
  }
 ]
}
{
 "reactant": "CNC1=NC(C=O)C1",
 "reactions_kcal_mol": [
  {
   "product": "C=C(/N=C\\C=O)NC",
   "barrier": 30,
   "reaction_energy": 6,
   "error": 1,
   "type": "ring opening"
  },
  {
   "product": "C=C(/N=C/C=O)NC",
   "barrier": 34,
   "reaction_energy": 2,
   "error": 1,
   "type": "ring opening"
  },
  {
   "product": "C=CC=O.CNC#N",
   "barrier": 52,
   "reaction_energy": 11,
   "error": 2,
   "type": "retro-[2+2] cycloaddition"
  },
  {
   "product": "CNC1=C[C@@H]2[C@H](O)N12",
   "barrier": 55,
   "reaction_energy": 40,
   "error": 1
  },
  {
   "product": "CNC1=N/C(=C/O)C1",
   "barrier": 73,
   "reaction_energy": 10,
   "error": 1,
   "type": "[1,3] hydrogen shift"
  },
  {
   "product": "CN=C=NC(C)C=O",
   "barrier": 90,
   "reaction_energy": -3,
   "error": 1
  }
 ]
}
{
 "reactant": "C[C@H]1S[C@@H](N)S1",
 "reactions_kcal_mol": [
  {
   "product": "CC=S.NC=S",
   "barrier": 28,
   "reaction_energy": 14,
   "error": 1,
   "type": "retro-[2+2] cycloaddition"
  }
 ]
}
{
 "reactant": "C[C@@H]1CN(CO)[C@@H](N)O1",
 "reactions_kcal_mol": [
  {
   "product": "C=O.C[C@@H]1CN[C@@H](N)O1",
   "barrier": 45,
   "reaction_energy": 20,
   "error": 1,
   "type": "loss of formaldehyde"
  },
  {
   "product": "CC(CNCO)OC=N",
   "barrier": 54,
   "reaction_energy": 8,
   "error": 1
  },
  {
   "product": "CC(O)CN(C=N)CO",
   "barrier": 63,
   "reaction_energy": 1,
   "error": 1
  }
 ]
}
{
 "reactant": "CB(N)C(=N)O",
 "reactions_kcal_mol": [
  {
   "product": "CB(N)C(N)=O",
   "barrier": 34,
   "reaction_energy": -9,
   "error": 1,
   "type": "[1,3] hydrogen shift"
  },
  {
   "product": "C.N=C1OB1N",
   "barrier": 79,
   "reaction_energy": 27,
   "error": 1,
   "type": "loss of methane"
  },
  {
   "product": "CBN.N=C=O",
   "barrier": 85,
   "reaction_energy": 13,
   "error": 1,
   "type": "loss of isocyanic acid"
  }
 ]
}
{
 "reactant": "C=C[C@@H]1CCOC[C@H]1[C@@H](C)O",
 "reactions_kcal_mol": [
  {
   "product": "C[C@H]1OCC[C@@H]2CCOC[C@H]21",
   "barrier": 76,
   "reaction_energy": -13,
   "error": 1
  },
  {
   "product": "C=CC(C=C)[C@@H](CO)[C@@H](C)O",
   "barrier": 84,
   "reaction_energy": 12,
   "error": 1
  },
  {
   "product": "C=C[C@H](CC=O)[C@@H](C)[C@@H](C)O",
   "barrier": 92,
   "reaction_energy": 2,
   "error": 2
  },
  {
   "product": "C.C=C[C@@H]1CCOC[C@H]1C=O",
   "barrier": 95,
   "reaction_energy": 11,
   "error": 1,
   "type": "loss of methane"
  },
  {
   "product": "C#C.C[C@@H](O)[C@H]1CCCOC1",
   "barrier": 122,
   "reaction_energy": 38,
   "error": 1,
   "type": "loss of acetylene"
  }
 ]
}
{
 "reactant": "N#CC(O)PC=N",
 "reactions_kcal_mol": [
  {
   "product": "N#C/C=P/C=N.O",
   "barrier": 55,
   "reaction_energy": 8,
   "error": 1,
   "type": "loss of water"
  },
  {
   "product": "N#C/C=P\\C=N.O",
   "barrier": 57,
   "reaction_energy": 8,
   "error": 1,
   "type": "loss of water"
  },
  {
   "product": "OC=C=NNC=P",
   "barrier": 68,
   "reaction_energy": 51,
   "error": 1,
   "type": "[3,3] sigmatropic shift"
  },
  {
   "product": "N=CPC=O.[C-]#[NH+]",
   "barrier": 73,
   "reaction_energy": 34,
   "error": 1
  },
  {
   "product": "N=CP1C(=N)C1O",
   "barrier": 79,
   "reaction_energy": 28,
   "error": 1
  }
 ]
}
{
 "reactant": "C[C@@H]1C[C@](Cl)(CS)C(=O)O1",
 "reactions_kcal_mol": [
  {
   "product": "C[C@@H](O)C[C@]1(Cl)CSC1=O",
   "barrier": 53,
   "reaction_energy": 15,
   "error": 1
  },
  {
   "product": "C=S.CC1CC(Cl)=C(O)O1",
   "barrier": 58,
   "reaction_energy": 55,
   "error": 1
  },
  {
   "product": "CC1C/C(=C/S)C(=O)O1.Cl",
   "barrier": 61,
   "reaction_energy": 14,
   "error": 1,
   "type": "loss of hydrogen chloride"
  },
  {
   "product": "C[C@@H]1C[C@]2(Cl)CS[C@@]2(O)O1",
   "barrier": 63,
   "reaction_energy": 49,
   "error": 1
  },
  {
   "product": "C=CCC(Cl)(CS)C(=O)O",
   "barrier": 70,
   "reaction_energy": 15,
   "error": 1
  },
  {
   "product": "C/C=C/C(Cl)(CS)C(=O)O",
   "barrier": 84,
   "reaction_energy": 15,
   "error": 1
  },
  {
   "product": "C=S.C[C@@H]1C[C@@H](Cl)C(=O)O1",
   "barrier": 93,
   "reaction_energy": 32,
   "error": 1
  },
  {
   "product": "CC(=O)C(Cl)(CS)CC=O",
   "barrier": 100,
   "reaction_energy": 22,
   "error": 1
  }
 ]
}